Hydrogen transfer between molecules, calculated barrier and reaction energy (electronic energies, gas phase; relative to separate molecules; products in contact; from a machine-learned potential)

(barrier, reaction energy; kcal/mol)
- OC1=COC1F.[C]1COC=N1 → C1=[N+]=COC1.[O-]C1=COC1F: -5 ± 1, -30 ± 2
- C=C(F)C1=NC1.CSC1(Cl)CC1 → C/C(F)=C1\C[N-]1.C=[S+]C1(Cl)CC1: 50 ± 2, 45 ± 2
- CNN=C=C=N.N/C=C(\S)C=O → CN/N=C/C#[NH+].N/C=C(\[S-])C=O: 0 ± 1, -13 ± 1
- N=C(S)CON.O/C=C(/O)C=S → NOCC(=[NH2+])S.O=C/C(O)=C\[S-]: 1 ± 1, -1 ± 1